Computed reactant, transition state and product (electronic energies, gas phase; from a machine-learned potential, ±0.6 kcal/mol)

CO/C([O-])=C\Cc1cccs1 → [CH2-]OC(=O)CCc1cccs1 ([1,4] hydrogen shift)

20
reactant, positions in Å
C 1.415 0.949 0.603
C 0.668 1.102 -0.687
C 0.789 0.855 1.829
O 1.252 0.691 2.972
C 0.241 -0.180 -1.362
C 0.419 -0.568 -2.664
C -0.116 -1.856 -2.955
C -0.699 -2.426 -1.859
S -0.587 -1.408 -0.481
H 2.485 0.799 0.582
H -0.229 1.702 -0.519
H 1.272 1.640 -1.427
H 0.926 0.056 -3.385
H -0.063 -2.335 -3.922
H -1.171 -3.392 -1.788
C -1.308 0.854 2.939
O -0.634 0.964 1.711
H -1.033 1.656 3.628
H -1.091 -0.093 3.436
H -2.372 0.915 2.709

20
transition state, 40.6 kcal/mol above the reactant
C 1.082 0.620 0.913
C 0.334 0.847 -0.395
C 1.165 1.821 1.766
O 2.126 2.554 1.957
C -0.061 -0.434 -1.064
C 0.262 -0.879 -2.318
C -0.284 -2.157 -2.628
C -1.020 -2.664 -1.595
S -1.039 -1.597 -0.249
H 2.072 0.200 0.741
H -0.569 1.426 -0.185
H 0.914 1.426 -1.123
H 0.879 -0.301 -2.991
H -0.135 -2.674 -3.565
H -1.540 -3.606 -1.551
C -0.967 0.970 2.373
O 0.025 2.045 2.466
H -1.344 0.836 3.393
H 0.062 0.160 1.668
H -1.793 1.334 1.750

20
product, +28.4 kcal/mol relative to the reactant
C 0.960 0.536 0.889
C 0.070 0.719 -0.344
C 1.123 1.861 1.607
O 2.148 2.519 1.471
C -0.177 -0.567 -1.062
C 0.385 -1.018 -2.227
C -0.056 -2.318 -2.604
C -0.951 -2.836 -1.712
S -1.256 -1.749 -0.421
H 1.951 0.194 0.596
H -0.872 1.139 0.014
H 0.535 1.419 -1.040
H 1.096 -0.429 -2.788
H 0.278 -2.840 -3.489
H -1.442 -3.795 -1.747
C -1.134 1.442 2.482
O 0.136 2.293 2.346
H -1.187 1.324 3.576
H 0.468 -0.170 1.555
H -1.903 2.203 2.261

Changing bonds at start, saddle and product (Å; atoms numbered as listed): C16–H19 1.09, 1.49, 2.46; C1–H19 3.92, 1.35, 1.09


C#CCC(=O)CC(=O)O → C#CCC(=C)O.O=C=O (loss of carbon dioxide)

15
reactant, positions in Å
O -0.665 -1.784 -0.730
C -0.138 -0.840 -0.174
C -0.182 0.563 -0.723
C -0.427 0.741 -2.217
O -0.111 1.758 -2.768
O -1.035 -0.256 -2.860
C 0.614 -1.055 1.129
C 0.413 0.014 2.099
C 0.229 0.908 2.886
H 0.720 1.109 -0.458
H -0.995 1.076 -0.201
H -1.125 -1.013 -2.250
H 1.674 -1.117 0.868
H 0.315 -2.021 1.531
H 0.075 1.691 3.586

15
transition state, 27.7 kcal/mol above the reactant
O -0.821 -1.696 -0.747
C -0.393 -0.669 -0.094
C -0.774 0.625 -0.481
C -0.406 0.688 -2.246
O 0.112 1.723 -2.534
O -0.845 -0.335 -2.780
C 0.639 -0.991 0.947
C 0.875 0.063 1.924
C 1.068 0.933 2.733
H -0.309 1.441 0.049
H -1.836 0.751 -0.663
H -1.077 -1.315 -1.679
H 1.563 -1.229 0.411
H 0.326 -1.915 1.434
H 1.241 1.698 3.448

15
product, -0.6 kcal/mol relative to the reactant
O -0.644 -1.654 -0.809
C -0.551 -0.597 0.056
C -1.457 0.372 0.156
C 0.204 0.335 -2.838
O 1.263 0.530 -2.411
O -0.853 0.145 -3.279
C 0.732 -0.705 0.826
C 0.970 0.391 1.756
C 1.178 1.303 2.515
H -1.310 1.176 0.858
H -2.351 0.365 -0.452
H -1.465 -1.578 -1.302
H 1.551 -0.758 0.106
H 0.729 -1.657 1.362
H 1.369 2.110 3.177

Bond lengths, start to saddle to product (Å; atoms in order): C3–C4 1.52, 1.80, 3.42; O6–H12 0.98, 1.49, 2.69; O1–H12 1.77, 1.04, 0.96